Loss of ethylene, calculated (gas phase, electronic energies; products apart; closed-shell steps only)

(barrier, reaction energy; kcal/mol)
- C=C(C)N(CC)C(=C)F → C=C.C=C(C)/N=C(/C)F: 54 ± 1, +10 ± 1
- CCCC(C)COCC → C=C.CCOCC(C)C: 96 ± 2, +25 ± 1
- C=C([SiH](C)C)P(CC)CN → C/C(=P/CN)[SiH](C)C.C=C: 52 ± 1, +29 ± 1
- C=C(C)N(CC)C(=C)F → C=C.C=C(C)/N=C(\C)F: 56 ± 1, +10 ± 1
- CCN(N)/C(F)=C/CO → C=C.N/N=C(\F)CCO: 52 ± 1, +9 ± 1
- CC[C@](CO)(N=O)[C@H](C)O → C=C.CC(O)/C(CO)=N/O: 52 ± 1, +12 ± 1
- CCOC(C)(N)SN → C=C.CC(N)(O)SN: 72 ± 1, +16 ± 1
- CCC(=C=S)C(C)O → C=C.CC(O)C#CS: 61 ± 1, +43 ± 1
- CCC(=O)C1C=COCC1 → C=C.O=CC1C=COCC1: 88 ± 1, +34 ± 1
- CCOC1=NN=CC1(N)Cl → C=C.NC1(Cl)C=NNC1=O: 44 ± 1, +3 ± 1
- CCOC(=S)CBr → C=C.O=C(S)CBr: 47 ± 1, +18 ± 1
- CCC([SiH3])C(=S)SC → C=C.CS/C(S)=C/[SiH3]: 56 ± 1, +39 ± 1
- C=C(F)C#CC(=C)CC → C=C.C=C=C=CC(=C)F: 63 ± 1, +35 ± 1